Substituent effects on [R]C=C=C with acetic acid (addition), calculated (gas phase, electronic energies; relative to separate molecules; lowest routes found; from a machine-learned potential, ±0.4 kcal/mol)

R = cyclobutyl: C=C=CC1CCC1.CC(=O)O → C=C(CC1CCC1)OC(C)=O

barrier relative to R = H, reaction energy (kcal/mol)
R = 2-hydroxyethyl, 4.3, -27.9
R = carboxymethyl, 2.2, -27.1
R = cyclobutyl, 2.2, -26.1
R = aminomethyl, 2.2, -26.2
R = hydroxy, 6.5, -26.7
R = H, 0.0, -27.9
R = isopropenyl, 2.8, -23.2
R = methoxymethyl, 3.0, -26.2
(R = H: 32.4 kcal/mol)